Addition, calculated reaction energy (gas phase, no zero-point energy; relative to separate molecules; closed-shell steps only; machine-learned potential, ±0.8 kcal/mol)

(reaction energy; kcal/mol)
- C=C1[C@H]2C(=S)[C@@H]12.CNC(C)(F)F → CN(C(C)(F)F)[C@@]1(C)[C@H]2C(=S)[C@H]21: -24.5
- C/N=C(\C)NS.C=C(C)SO → C=C(NS)N(C)CC(C)SO: -7.7
- ClC=C1N2OOON12.N/N=C/C(=O)S → N/N=C/C(=S)OC(Cl)C1N2OOON12: -19.9
- CS/C=C(/C)S.NNCC(O)F → CSC[C@](C)(S)O[C@H](F)CNN: -9.7
- C1N=NCOO1.SC1=CN1 → SC1(N2COOCN2)C=N1: -50.7
- CCSCCO.CSC=C1CC1 → CCSCCOC1(CSC)CC1: -23.2